[1,3] shift of a group: 15 computed examples (gas phase, no zero-point energy; closed-shell steps only)

reaction energy, barrier in kcal/mol
- C/C=C/N[N+](=O)[O-] → C/C=C/O[N+](=N)[O-]: +15.0 ± 0.5, 66.2 ± 0.5
- CC(=S)OC(C)(F)Cl → CC(=O)SC(C)(F)Cl: -6.9 ± 0.6, 53.2 ± 0.6
- O=CCC(=O)F → C=COC(=O)F: +6.2 ± 0.4, 63.9 ± 0.4
- CC(C)(Br)OC=S → CC(C)(Br)SC=O: -10.7 ± 0.5, 50.5 ± 0.5
- C=CC(Br)OC → CO/C=C/CBr: -1.6 ± 0.4, 32.1 ± 0.4
- CC1COCOC1=S → CC1COCSC1=O: -10.3 ± 0.6, 52.3 ± 0.6
- C=C1SCCOC1C → CC1OCCCC1=S: -3.9 ± 0.6, 72.1 ± 2.1
- O=NO/C=C/CCl → O=CC(CCl)N=O: -10.4 ± 0.5, 15.4 ± 0.6
- C=C1[SiH2]CN=C2ON12 → C=C1[SiH2]CN2C(=O)N12: -46.3 ± 0.6, 1.6 ± 2.1
- CC/C=C/CB(O)O → C=CC(CC)B(O)O: +5.0 ± 0.6, 47.3 ± 0.6
- CC(C)C1CC=CN1O → CC(C)[C@@H]1C[C@@H](O)C=N1: -35.6 ± 0.6, 45.4 ± 0.6
- CSC(=O)CN → COC(=S)CN: +14.5 ± 0.4, 63.8 ± 0.4
- CCC(C)=O → C=C(C)OC: +21.0 ± 0.2, 97.0 ± 0.2
- C[C@@H]1C[C@@](C)(Cl)N=C=C1Br → CC1=NC(Cl)=C(Br)C(C)C1: -42.1 ± 0.7, 44.8 ± 0.7
- C/C=C\COC → C=CC(C)OC: -2.8 ± 0.2, 66.6 ± 0.3